Loss of ketene, calculated reaction energy and barrier (gas phase, electronic energies; products apart; closed-shell steps only; machine-learned potential, ±0.6 kcal/mol)

reaction energy, barrier in kcal/mol
C=C(O)C(=O)/C=N/N | C=C=O.N/N=C/C=O | 23 | 103
C#CO/N=C/C(C)=C=O | C=C=O.CC(=C=O)C#N | -61 | 14
CC(=O)[C@H](C)C(=S)[Si@H](O)Cl | C/C=C(\S)[SiH](O)Cl.C=C=O | 28 | 51
C=CC(=S)C(C)=O | C=C=O.CC=C=S | 31 | 78